[1,2] shift of a group, calculated (electronic energies, gas phase; closed-shell steps only)

reaction energy, barrier in kJ/mol
CC1CN(N)C1=N>>CC1C[NH2+]N=C1[NH-]  42 ± 2  228 ± 9
CC1=NSNC([SiH3])O1>>CC1=N[NH+]([S-])C([SiH3])O1  129 ± 2  250 ± 9
Nc1nc(=O)[nH]cc1[N+](=O)[O-]>>Nc1nc(=O)[nH]cc1ON=O  18 ± 3  300 ± 9
C=CC(C)(CP)P(C)CO>>C=CC(C)(CP)P(=C)(C)O  -18 ± 3  285 ± 9
COP(CBr)C(C)OCPC>>C=P(Br)(OC)C(C)OCPC  22 ± 3  202 ± 9
C=C(C=O)NC>>CN[C]CC=O  157 ± 2  242 ± 2
CSC1([O-])NC(=O)C=C1OC(C)=O>>CSOc1[nH]c([O-])cc1OC(C)=O  173 ± 4  266 ± 4
COP(CBr)C(C)OCPC>>CC=P(CBr)(OC)OCPC  1 ± 3  276 ± 3
C=C(C)[Si](C)(CCl)SN>>C=C(C)[Si](C)(CCl)[NH2+][S-]  61 ± 3  96 ± 3
CS(=O)c1c[nH]c(=O)nc1N>>CSOc1c[nH]c(=O)nc1N  35 ± 3  310 ± 3
CC(C)C/C(=C/O)ON>>CC(C)C/C(=C/O)[NH2+][O-]  47 ± 3  261 ± 3
C1CN2OCN1NP2>>C1CN2CO[PH](=N1)N2  -176 ± 2  219 ± 9